Calculated start, saddle point and product (gas phase, no zero-point energy; ±0.03 eV)

O=CC1(C#CCl)CN1 → C=N/C(C#CCl)=C\O

Reactant (Å):
O 0.942 -0.125 -2.283
C 1.062 -0.329 -1.099
C -0.044 -0.056 -0.130
C 0.064 -0.679 1.162
C 0.200 -1.212 2.234
Cl 0.351 -1.941 3.691
C -0.693 1.290 -0.290
N -1.388 0.090 -0.715
H 1.995 -0.724 -0.669
H -1.082 1.758 0.601
H -0.266 1.935 -1.045
H -1.268 -0.012 -1.721

Transition state (Å), 2.16 eV above it:
O 0.861 -0.182 -2.253
C 1.008 -0.419 -0.967
C -0.075 -0.243 -0.121
C -0.054 -0.712 1.228
C -0.072 -1.085 2.376
Cl -0.098 -1.607 3.925
C -0.829 1.283 -0.347
N -1.297 0.128 -0.846
H 1.954 -0.841 -0.663
H -0.919 1.550 0.712
H -0.489 2.101 -0.992
H -0.113 0.023 -2.315

Product (Å), at -0.45 eV:
O 1.046 -0.749 -2.416
C 1.050 -0.950 -1.093
C 0.261 -0.252 -0.246
C 0.274 -0.474 1.160
C 0.223 -0.609 2.360
Cl 0.184 -0.818 3.982
C -1.346 1.422 -0.139
N -0.572 0.704 -0.855
H 1.734 -1.714 -0.760
H -1.398 1.332 0.946
H -1.977 2.147 -0.634
H 0.395 -0.044 -2.569

Bond lengths, start to saddle to product (Å; atoms in order): C3–C7 1.50, 1.72, 2.32; N8–H12 1.02, 1.89, 2.11; O1–H12 2.28, 1.00, 0.97


C=C1C[C@@]2(C)CC2=N[C@@H]1C → C=C1C=C(C)C(C)=NC1C

Reactant (Å):
C -1.912 -0.974 -1.826
C -0.932 -0.582 -1.012
C -1.009 0.724 -0.232
C -0.058 0.736 0.961
C 0.887 1.908 1.065
C -0.387 0.073 2.361
C 0.334 -0.622 1.304
N 0.333 -1.724 0.679
C 0.292 -1.456 -0.780
C 1.583 -0.851 -1.314
H -2.803 -0.376 -1.968
H -1.844 -1.903 -2.375
H -2.041 0.912 0.068
H -0.718 1.544 -0.893
H 1.644 1.742 1.830
H 0.341 2.819 1.315
H 1.398 2.075 0.116
H -1.382 -0.290 2.587
H 0.136 0.551 3.177
H 0.125 -2.413 -1.272
H 2.418 -1.520 -1.102
H 1.516 -0.709 -2.392
H 1.795 0.111 -0.852

Transition state (Å), 3.02 eV above it:
C -1.814 -0.656 -1.993
C -0.874 -0.442 -1.068
C -0.821 0.832 -0.262
C 0.314 0.842 0.570
C 1.133 1.993 1.026
C -0.870 -0.211 2.359
C 0.080 -0.433 1.308
N 0.207 -1.584 0.717
C 0.235 -1.436 -0.753
C 1.588 -1.080 -1.355
H -2.592 0.072 -2.184
H -1.814 -1.558 -2.589
H -1.556 0.462 0.858
H -1.167 1.729 -0.770
H 1.836 1.692 1.799
H 0.495 2.781 1.437
H 1.687 2.435 0.198
H -1.134 -1.044 3.000
H -0.937 0.779 2.796
H -0.062 -2.408 -1.147
H 2.335 -1.792 -1.005
H 1.542 -1.122 -2.443
H 1.906 -0.082 -1.057

Product (Å), at -1.84 eV:
C -1.052 -0.315 -2.812
C -0.555 -0.244 -1.568
C -0.476 1.007 -0.840
C -0.245 1.018 0.485
C -0.158 2.291 1.270
C -0.160 -0.282 2.689
C -0.147 -0.285 1.188
N -0.071 -1.418 0.597
C 0.023 -1.443 -0.861
C 1.505 -1.598 -1.213
H -1.388 0.573 -3.330
H -1.132 -1.261 -3.332
H -1.064 0.192 3.074
H -0.642 1.935 -1.378
H 0.810 2.386 1.765
H -0.920 2.335 2.048
H -0.290 3.149 0.614
H -0.110 -1.306 3.047
H 0.689 0.279 3.082
H -0.500 -2.341 -1.194
H 1.923 -2.450 -0.682
H 1.621 -1.744 -2.286
H 2.053 -0.702 -0.922

Bond lengths, start to saddle to product (Å; atoms in order): C3–H13 1.09, 1.39, 4.04; C4–C6 1.58, 2.39, 2.56; C6–H13 2.95, 1.78, 1.09